Easiest reactions found, calculated (gas phase, no zero-point energy; products apart; closed-shell steps only; from a machine-learned potential)

product, barrier, reaction energy (kJ/mol)

Start: CCC(=O)/C(C#N)=C(/C)N
CC/C(O)=C(\C#N)C(C)=N	36 ± 3	29 ± 3
CCC(=O)C(C#N)C(C)=N	266 ± 3	77 ± 3
C/C=C(O)/C(C#N)=C(/C)N	305 ± 3	78 ± 3
C/C(N)=C(\C#N)C=O.C=C	386 ± 3	138 ± 3

---

Start: CC(C)C[SiH2]O
C=C(C)C.O[SiH3]	270 ± 2	125 ± 2
CC(C)C.O=[SiH2]	281 ± 2	179 ± 2
C[C@@H]1C[Si@@H](O)C1.[H][H]	356 ± 2	117 ± 2
CC1(C)C[SiH]1O.[H][H]	359 ± 2	194 ± 2
C.C=CC.O=[SiH2]	374 ± 2	272 ± 2
C=CC.C[SiH2]O	450 ± 2	87 ± 2
CC(C)[SiH](C)O	461 ± 9	-43 ± 2

---

Start: CCC(F)(S)CC(C)=S
C=C(C)S.CCC(F)=S	156 ± 3	80 ± 3
CC[C@]1(F)C[C@@](C)(S)S1	172 ± 3	-13 ± 3
CCC(=S)CC(C)=S.F	181 ± 3	45 ± 3
CC/C(S)=C/C(C)=S.F	202 ± 3	39 ± 3
C/C=C(/F)S.C=C(C)S	226 ± 3	126 ± 3
CC(C)=S.CCC(F)=S	326 ± 3	62 ± 3
CC.CC(=S)CC(F)=S	378 ± 9	79 ± 3

---

Start: C1NO[C@H]2ON[C@@H]12
N=CCNOC=O	186 ± 9	-190 ± 2
O=CONC1CN1	242 ± 9	-132 ± 2
N=CC(C=O)[NH2+][O-]	316 ± 2	-63 ± 2
ONC1=CONC1	432 ± 2	15 ± 2

---

Start: CS[C@]1(Cl)C[C@@H]1Cl
CSC1=CC1Cl.Cl	219 ± 2	131 ± 2
C=C(SC)C(Cl)Cl	223 ± 9	-27 ± 2
CSC1=C(Cl)C1.Cl	242 ± 2	158 ± 2
CSC(Cl)/C=C/Cl	261 ± 2	-32 ± 2
CS.ClC1=CC1Cl	334 ± 2	188 ± 2
CSC1(Cl)C=C1.Cl	342 ± 2	158 ± 2

---

Start: CC(OC(=O)Br)C(Br)=C=N
C/C=C(\Br)C(=N)OC(=O)Br	95 ± 3	-49 ± 3
C=CC(Br)=C=N.O=C(O)Br	166 ± 3	70 ± 3
C[C@H]1O[C@]2(Br)OC(=N)[C@]12Br	221 ± 3	62 ± 3
C[C@H](OC(=O)Br)[C@]1(Br)C=N1	279 ± 3	57 ± 3
C[C@H]1O[C@H](Br)O[C@@]1(Br)C#N	308 ± 3	-28 ± 3

---

Start: C=C1CC(C)=NC1(N)CCC
C=C1C=C(C)N=C1CCC.N	198 ± 3	51 ± 3
C=C1CC(C)N=C1N.C=CC	243 ± 3	76 ± 3
C=C(CC(C)=N)C(=N)CCC	266 ± 3	53 ± 3
CCC[C@]1(N)N=C(C)[C@@H]2C[C@@H]21	297 ± 3	31 ± 3
C=C1CC(C)=NC1=N.CCC	438 ± 3	55 ± 3

---

Start: CN(CF)NB1CN1
C=[N+](C)N[B-]1(F)CN1	100 ± 2	-28 ± 2
CN(CF)/N=B/CN	294 ± 2	42 ± 2
CN/B=N/N(C)CF	297 ± 2	-4 ± 3
[CH2-][NH+](CF)NB1CN1	368 ± 2	272 ± 2
C/N=C\F.NB1CN1	375 ± 2	-49 ± 2